Calculated reactions (electronic energies, gas phase; relative to separate molecules; products in contact; closed-shell steps only; from a machine-learned potential)

CN(C)C=[CH2:2].CSC(=O)[CH2:1]S(C)=O>>CS/C([O-])=[CH:1]/S(C)=O.C[N+](C)=C[CH3:2]
broken C1-H3; formed H3-C2
barrier 36.1 ± 0.9 kcal/mol   reaction energy 7.2 ± 0.9 kcal/mol

CN(C)[CH:4]=[CH2:3].CSC(=O)CS([CH3:1])=[O:2]>>CSC(=O)C[S+]([CH2-:1])[O:2][CH:4](N(C)C)[CH3:3]
broken C1-H5; formed O2-C4, H5-C3
barrier 41.1 ± 0.9 kcal/mol   reaction energy 13.9 ± 0.9 kcal/mol

* * *

C1=C2CC[P:1]2[CH2:2]1>>C(C1=[P:1]CC1)=[CH2:2]
broken P1-C2
barrier 14.0 ± 0.5 kcal/mol   reaction energy -29.0 ± 0.4 kcal/mol

C1[C:2]2=[CH:1][CH2:5][P:4]2[CH2:3]1>>C1[C:2]2([CH2:1][CH:5]=[P:4]2)[CH2:3]1
broken C3-P4, C5-H6; formed C1-H6, C2-C3
barrier 54.0 ± 0.4 kcal/mol   reaction energy -14.8 ± 0.4 kcal/mol

* * *

CN(C)[CH3:3].CSC(=O)CC[C:1]#[N:2]>>CSC(=O)CC[C:1](=[NH:2])[CH2:3]N(C)C
broken C3-H4; formed C1-C3, N2-H4
barrier 95.0 ± 0.9 kcal/mol   reaction energy -9.9 ± 0.8 kcal/mol